Addition: 25 computed examples (gas phase, no zero-point energy; relative to separate molecules; closed-shell steps only; machine-learned potential)

(reaction energy, barrier; kcal/mol)
C=P(C)(C)C.FCC1C=CCC1>>CP(C)(C)(C)C1=CC(CF)CC1  +3 ± 1  36 ± 1
CC1C=CCC1.[SiH4]>>C[C@H]1CCC[C@@H]1[SiH3]  -28 ± 1  53 ± 1
CC(=O)NC1C=CCC1.[N-]=[N+]=N>>CC(=O)N[C@H]1CC[C@@H](N=[N+]=[N-])C1  -19 ± 1  22 ± 1
Br.COc1ccc(C2C=CCC2)cc1>>COC1=CC=C([C@H]2C=CCC2)[C@H](Br)C1  +7 ± 1  32 ± 1
C=[O+][O-].FC(F)C1C=CCC1>>OOCC1=CCCC1C(F)F  -53 ± 1  12 ± 1
C=[N+](C)[O-].OC1C=CCC1>>CN(O)COC1C=CCC1  -14 ± 1  23 ± 1
NN.SC1C=CCC1>>NN[C@H]1CC[C@H](S)C1  -19 ± 1  50 ± 1
C1=CC(c2ccccc2)CC1.S>>S[C@H]1CC[C@H](c2ccccc2)C1  -19 ± 1  48 ± 1
C/C=C/CCO.FC1(F)NCS1>>CC(CCCO)N1CSC1(F)F  -20 ± 1  61 ± 1
C=CC=C.SC1C=CCC1>>C=C[C@H](C)[C@H]1C=C(S)CC1  -24 ± 1  37 ± 1
C#N.C1=CCCC1>>C=NC1C=CCC1  -2 ± 1  44 ± 1
Br.Clc1ccc(C2C=CCC2)cc1>>Cl[C@H]1C=CC([C@H]2C=CCC2)=C[C@@H]1Br  +11 ± 1  46 ± 1
C1=CC(c2cccs2)CC1.Cl>>Cl[C@H]1C=C[C@H]([C@H]2C=CCC2)S1  +4 ± 1  36 ± 1
F.FC1C=CCC1>>F[C@H]1CC[C@@H](F)C1  -12 ± 1  45 ± 1
CC(=O)C1C=CCC1.CS>>CC(=O)[C@H]1CC[C@H](CS)C1  -23 ± 1  92 ± 1
C1=CC(c2cccs2)CC1.CNC>>CN(C)[C@H]1CCC[C@H]1c1cccs1  -18 ± 1  55 ± 1
NN.OB(O)C1C=CCC1>>NN[C@H]1CCC[C@@H]1B(O)O  -26 ± 1  56 ± 1
C=CC1C=CCC1.C=CO>>C=C[C@H]1CC=C[C@@H]1CCO  -20 ± 1  42 ± 1
C#[N+][O-].C1=CC(c2ccco2)CC1>>C=NOC1=CCCC1c1ccco1  -26 ± 1  45 ± 1
C1=CCC=C1.ClCC1C=CCC1>>ClC[C@H]1CC[C@@H](C2=CCC=C2)C1  -25 ± 1  91 ± 1
NC1C=CCC1.P>>N[C@H]1CC[C@H](P)C1  -22 ± 1  46 ± 1
C1=CCC=C1.C1=CCCC1>>C1=CC(C2CC=CC2)CC1  -20 ± 1  51 ± 2
C=C(C)C1C=CCC1.S>>C[C@H](CS)[C@H]1C=CCC1  -18 ± 1  54 ± 1
FC(F)C1C=CCC1.Oc1ccccc1>>OC1=CC=C[C@H]([C@H]2C=C(C(F)F)CC2)C1  +9 ± 1  51 ± 1
CCO.FC(F)(F)C1C=CCC1>>CCO[C@H]1CC[C@H](C(F)(F)F)C1  -18 ± 1  56 ± 1